Computed reactions, easiest found (gas phase, electronic energies; products apart; ±0.6 kcal/mol)

{"reactant": "B[C@H](C(C)=N)[C@H](C)F", "reactions_kcal_mol": [{"product": "C[C@H]1NB[C@H]1[C@H](C)F", "barrier": 34.6, "reaction_energy": -32.0}, {"product": "B/C(=C(/C)N)C(C)F", "barrier": 36.6, "reaction_energy": -9.3, "type": "[1,3] hydrogen shift"}, {"product": "BC(C=C)C(C)=N.F", "barrier": 59.0, "reaction_energy": 18.8, "type": "loss of hydrogen fluoride"}, {"product": "B[C@H](C(=C)N)[C@H](C)F", "barrier": 66.0, "reaction_energy": 3.7, "type": "[1,3] hydrogen shift"}, {"product": "BCC(=N)CC(C)F", "barrier": 76.6, "reaction_energy": -4.6}]}